Computed reactions and their energies (gas phase, no zero-point energy; products apart; ±3 kJ/mol)

{"reactant": "C[C@H]1C[C@H]1C(Cl)=C=C=O", "reactions_kj_mol": [{"product": "C=CC/C=C(/Cl)C=C=O", "reaction_energy": -61}, {"product": "C=CC/C=C(\\Cl)C=C=O", "reaction_energy": -60}, {"product": "CC1C=C(Cl)C(=C=O)C1", "reaction_energy": -133, "type": "[1,3] shift of a group"}, {"product": "CC1CC1=C=C=C=O.Cl", "reaction_energy": 137, "type": "loss of hydrogen chloride"}, {"product": "CC1C/C1=C(\\Cl)C#CO", "reaction_energy": 131, "type": "[1,5] hydrogen shift"}, {"product": "CC1C=C1.O=CC#CCl", "reaction_energy": 286}]}